Lowest calculated barriers found (electronic energies, gas phase; reactants and products apart)

product, barrier, reaction energy (kcal/mol)

Start: O=C1C[C@H]2C[C@@](C[SiH3])(O1)O2
C=C1CC(O[SiH3])CC(=O)O1	34.5 ± 0.7	-24.2 ± 0.7
C=C(C[SiH3])OC(=O)CC=O	50.5 ± 0.7	6.7 ± 0.7
C=CCC(=O)OC(=O)C[SiH3]	52.5 ± 0.7	-5.9 ± 0.7
O=C1C=CCC(O)(C[SiH3])O1	64.6 ± 0.7	-12.2 ± 0.7


Start: C=C1[Si@H](Br)[C@@H](O)C[SiH2]C1(C)C
C/C(=[SiH]/Br)C(C)(C)[SiH2]CC=O	48.9 ± 0.8	33.9 ± 0.8
CC1(C)[Si@H]2C[C@H](O)[Si@@H](Br)[C@]21C	58.5 ± 0.8	10.9 ± 0.8
C/C(=[SiH]/Br)C(C)(C)[SiH2]/C=C/O	62.8 ± 0.9	40.4 ± 0.8
CC(C)=C(C)[SiH2]C[C@@H]1O[Si@H]1Br	62.8 ± 0.8	10.4 ± 0.8
C=C(O)[SiH](Br)C(=C)C(C)(C)[SiH3]	77.0 ± 0.9	22.9 ± 0.8
C=C([SiH2]Br)C(C)(C)[SiH2]CC=O	87.5 ± 0.8	13.3 ± 0.8
C=C([SiH](Br)C=O)C(C)(C)[SiH2]C	90.0 ± 0.8	14.7 ± 0.8
CC1(C)[SiH2]C[C@@H]2OC[C@@H]1[Si@@H]2Br	102.1 ± 0.8	76.2 ± 0.8


Start: C=CC(C)(OC)O/C=N/C
CO/C(C)=C/CN(C)C=O	29.4 ± 0.7	-17.3 ± 0.7  ([3,3] sigmatropic shift)
C=C=C(C)OC.CNC=O	46.1 ± 0.7	12.8 ± 0.7
C/N=C/OC.C=CC(C)=O	56.5 ± 0.7	-0.1 ± 0.7
C=C[C@]1(C)OC[C@@H](NC)O1	92.4 ± 0.7	-14.0 ± 0.7


Start: C=CC1=C(C)N1.Fc1c(Cl)nnp1S
C=C[C@]12N[C@@]1(C)[C@@]1(F)C(Cl)=NN2P1S	-3.3 ± 1.0	-57.8 ± 1.0  ([4+2] cycloaddition)
C=C[C@]1([C@@]2(Cl)N=NP(S)[C@@H]2F)NC1=C	34.5 ± 1.2	-45.3 ± 1.0  (addition)


Start: C=C(C)C(=S)C(=N)O
C=C(C)C(=S)C(N)=O	34.2 ± 0.6	-13.3 ± 0.6  ([1,3] hydrogen shift)
C=C(C)C1(S)NC1=O	38.0 ± 0.6	23.8 ± 0.6
CC(C)=C=S.N=C=O	54.1 ± 0.6	6.3 ± 0.6  (loss of isocyanic acid)
C=C(C)C=S.N=C=O	80.1 ± 0.6	1.7 ± 0.6  (loss of isocyanic acid)
CC1CN=C(O)C1=S	88.2 ± 0.6	-12.8 ± 0.6


Start: CC#CCN1CC=C1C
C=C/C(C)=N/CC#CC	29.8 ± 0.6	-15.5 ± 0.6  (ring opening)
C=C=C(C)C1CN=C1C	30.7 ± 0.6	-13.8 ± 0.6  ([3,3] sigmatropic shift)
CC1=NCC1C1=C(C)C1	65.3 ± 0.6	2.8 ± 0.7
[CH2-]C1=CC[NH+]1CC#CC	77.8 ± 0.7	46.6 ± 0.6  ([1,3] hydrogen shift)